Loss of chloromethane, calculated (electronic energies, gas phase; products apart; closed-shell steps only; from a machine-learned potential, ±0.6 kcal/mol)

barrier, reaction energy in kcal/mol
CCC(Cl)(OC)OC → CCC(=O)OC.CCl: 58, -10
C/C(CO)=N/OCCl → C/C(=C/O)N=O.CCl: 82, +21
CCC(Cl)(OC)OC → C=C(OC)OC.CCl: 93, +29
N=C(C=O)CCl → CCl.N#CC=O: 104, +17